Computed reactions and their energies (gas phase, electronic energies; relative to the pair in contact; products in contact)

reaction, reaction energy (kcal/mol)
C#CCOC.C[O-] >> CO.[CH-]=C=COC  3.5 ± 0.3
C#CCOC.C[O-] >> [CH-]=C(COC)OC  -4.6 ± 0.3
C#CCOC.C[O-] >> C#CC[O-].COC  -1.9 ± 0.3
COCOC(F)(F)F.C[O-] >> COCOC.[O-]C(F)(F)F  -44.3 ± 0.7
COCBr.C[O-] >> COCOC.[Br-]  -50.3 ± 0.5
COCBr.C[O-] >> CO.CO[CH-]Br  4.7 ± 0.4
COCBr.C[O-] >> CO.[Br-].[CH]OC  5.3 ± 0.5
COCBr.C[O-] >> C=O.COC.[Br-]  -42.0 ± 0.5
COCc1ccc(C)cc1.C[O-] >> CO.[CH2-]c1ccc(COC)cc1  -1.8 ± 0.5
COCc1ccc(C)cc1.C[O-] >> COC.Cc1ccc(C[O-])cc1  -4.4 ± 0.5
COCc1ccc([N+](=O)[O-])cc1.C[O-] >> CO.COCC1=C=CC(=[N+]([O-])[O-])C=C1  6.8 ± 1.0
COCc1cccs1.C[O-] >> CO.COCc1[c-]ccs1  1.6 ± 0.7
COCc1cccs1.C[O-] >> CO.COCc1c[c-]cs1  2.7 ± 0.7